Isomers by computed energy, kJ/mol (electronic energies, gas phase; best shapes found)

| isomer | energy |
|---|---|
| CC1=C(C)C(Br)CC1 | 0 |
| CC1=C(C)CC(Br)C1 | 10 ± 2 |
| C[C@H]1C=CC[C@@]1(C)Br | 26 ± 2 |

---

| isomer | energy |
|---|---|
| O=C=C1CC=CC1F | 0 |
| C=C/C=C(/F)C=C=O | 46 ± 2 |
| C=CCC(F)=C=C=O | 103 ± 2 |
| C=CCC(=O)C#CF | 198 ± 2 |
| C=CC1C(F)=C1C=O | 234 ± 2 |
| F[C@]12C#COC[C@H]1C2 | 361 ± 2 |
| F[C@@]12C#CO[C@@H](C1)C2 | 394 ± 2 |

---

| isomer | energy |
|---|---|
| CCC(C)(F)OC(N)=O | 0 |
| C[C@@H](N)[C@](C)(F)OC=O | 83 ± 3 |
| C[C@H]1O[C@H](N)O[C@@]1(C)F | 84 ± 3 |
| C[C@@H](OC=N)[C@@](C)(O)F | 103 ± 3 |
| C[C@@H](O)[C@](C)(F)OC=N | 132 ± 3 |
| C=C[C@](C)(F)O[C@@H](N)O | 153 ± 3 |
| C=C(F)[C@@H](C)O[C@H](N)O | 172 ± 3 |

---

| isomer | energy |
|---|---|
| C/C=C(\S)C(=O)O | 0 |
| C/C=C\C(O)=[O+]/[S-] | 232 ± 2 |
| CC=C=C(O)OS | 287 ± 2 |

---

| isomer | energy |
|---|---|
| CCC(S)C(=N)Cl | 0 |
| CCC(Cl)C(=N)S | 5 ± 2 |
| CCC(S)/C=N\Cl | 117 ± 2 |

---

| isomer | energy |
|---|---|
| C=CC(CCl)OC | 0 |
| C=CC(Cl)COC | 3 ± 2 |
| COC/C=C\CCl | 10 ± 2 |

---

| isomer | energy |
|---|---|
| C=Nc1ocnc1C(=O)Cl | 0 |
| O=C(Cl)C12N=CCN1C2=O | 108 ± 3 |
| O=C(Cl)C1=NC2CN=C1O2 | 311 ± 3 |
| O=C(Cl)C1=C2N=CC(N1)O2 | 329 ± 9 |

---

| isomer | energy |
|---|---|
| ClC1=CSCS1 | 0 |
| ClC=C1SCS1 | 43 ± 2 |
| S=CC1(Cl)CS1 | 64 ± 2 |
| ClSC1=CSC1 | 80 ± 2 |
| ClC1C=[S+][CH-]S1 | 100 ± 2 |
| ClC1[C]SCS1 | 162 ± 2 |

---

| isomer | energy |
|---|---|
| O=C1OC2(CC2)N=C1Cl | 0 |
| O=C=C(Cl)N1CCC1=O | 75 ± 3 |
| O=C=CC/N=C(/Cl)C=O | 101 ± 3 |
| O=C1OC2=CCN2C1Cl | 108 ± 3 |
| O=C=CCNC(Cl)=C=O | 145 ± 3 |
| O=C1CC=[N+]1/C(Cl)=C/[O-] | 160 ± 3 |
| O=C=C(Cl)N1CC=C1O | 218 ± 3 |

---

| isomer | energy |
|---|---|
| ClCC1C=CCC1 | 0 |
| C/C=C\C=C\CCl | 55 ± 2 |
| C=CC/C=C/CCl | 78 ± 2 |
| C[C@H]1C[C@@H]1/C=C\Cl | 91 ± 2 |
| C[C@H]1C[C@H]1/C=C\Cl | 95 ± 2 |
| C=C[C@H]1C[C@@H]1CCl | 98 ± 2 |